Loss of carbon dioxide: 10 computed examples (gas phase, electronic energies; products apart; closed-shell steps only)

barrier, reaction energy in kJ/mol
O=C(O)CC(=O)CC(=O)c1cccs1 | C=C(O)CC(=O)c1cccs1.O=C=O | 125 ± 4 | 12 ± 4
O=CC(=O)CC(=O)CC(=O)O | C=C(O)CC(=O)C=O.O=C=O | 127 ± 2 | 15 ± 2
O=C(O)CC(=O)CC(=O)CCO | C=C(O)CC(=O)CCO.O=C=O | 130 ± 2 | 20 ± 2
CC(=O)C(C)(O)C(=O)O | C/C(O)=C(\C)O.O=C=O | 149 ± 2 | 28 ± 2
C=NC(C)(F)C(=O)O | C/N=C(/C)F.O=C=O | 212 ± 2 | -61 ± 2
C=NC(C)(F)C(=O)O | C/N=C(\C)F.O=C=O | 225 ± 2 | -57 ± 2
NCC(=O)CC(=O)CC(=O)O | CC(=O)CC(=O)CN.O=C=O | 308 ± 3 | -34 ± 3
O=C(O)CC(=O)CC(=O)CCO | CC(=O)CC(=O)CCO.O=C=O | 324 ± 2 | -27 ± 2
O=C(Br)CC(=O)C(=O)O | O=C=O.O=CCC(=O)Br | 324 ± 3 | -23 ± 3
CNC(C)CC(=O)O | CNC(C)C.O=C=O | 330 ± 2 | -13 ± 2